Calculated relative energies of isomers, kcal/mol (gas phase, electronic energies; best shapes found; ±0.6 kcal/mol)

O=C=C(Br)C=C=CC=O  0.0
O=C=C(Br)C#CCC=O  2.5
O=C1OCC=C=C=C1Br  20.9
O=C=C(Br)C#CC1CO1  25.7
OC1=C(Br)C1=C=C1CO1  71.7